Lowest calculated barriers found (gas phase, electronic energies; relative to separate molecules; products apart, ions in contact; closed-shell steps only)

C[C@@H]1NCC=N[C@H]1N

| product | reaction energy (kcal/mol) | barrier (kcal/mol) |
|---|---|---|
| CC(C=N)NCC=N | +13.7 ± 0.6 | 57.3 ± 0.6 |
| C[C-]1NCC=NC1[NH3+] | +72.4 ± 0.6 | 73.8 ± 0.6 |
| C=CC(N)/N=C\CN | +22.1 ± 0.6 | 77.0 ± 0.6 |

---

N#CC(=O)C(=C=O)CF

| product | reaction energy (kcal/mol) | barrier (kcal/mol) |
|---|---|---|
| N#CC1=C(CF)C(=O)O1 | +16.8 ± 0.6 | 19.3 ± 0.6 |
| N#CC1=C(C(=O)F)CO1 | +8.8 ± 0.6 | 52.9 ± 0.6 |
| C=C1C(=O)OC1(F)C#N | +2.9 ± 0.6 | 62.9 ± 0.7 |
| N#CC(=O)/C(C=O)=C\F | +9.7 ± 0.6 | 67.8 ± 0.6 |
| O=C=C1C(=O)[C]NC1F | +31.0 ± 0.6 | 78.5 ± 0.7 |
| N=C1C(=O)C(=C=O)C1F | +15.4 ± 0.7 | 95.8 ± 0.7 |

---

CC1(S)CC1=O.NC/C(S)=C\Cl

| product | reaction energy (kcal/mol) | barrier (kcal/mol) |
|---|---|---|
| C[C@@]1(S)C[C@]1(O)S/C(=C/Cl)CN | -24.9 ± 0.8 | 30.6 ± 0.8 |
| C[C@@]1(S)C=C1O[C@H](Cl)[C@H](S)CN | +4.2 ± 0.8 | 51.3 ± 0.8 |

---

OC(=S)C1(C=S)CP1

| product | reaction energy (kcal/mol) | barrier (kcal/mol) |
|---|---|---|
| O[C@@]1(S)P2C[C@@]21C=S | +15.4 ± 0.6 | 30.8 ± 0.6 |
| O=C(S)C1(C=S)CP1 | -1.3 ± 0.6 | 32.6 ± 0.6 |
| O=C=S.S/C=C1/CP1 | +4.8 ± 0.6 | 32.8 ± 0.6 |
| OPCC(=C=S)C=S | -0.9 ± 0.6 | 35.6 ± 0.6 |
| OC(=S)/C(C=P)=C/S | +3.8 ± 0.6 | 36.2 ± 2.1 |
| OC(=S)/C(C=S)=C\P | +5.1 ± 0.6 | 42.7 ± 2.1 |
| OC(=S)C12CSP1C2 | -19.8 ± 0.6 | 44.9 ± 2.1 |
| C=[PH]1SC=C1C(O)=S | +12.1 ± 0.6 | 49.3 ± 2.1 |
| C=PC(C=S)C(O)=S | +6.1 ± 0.6 | 72.9 ± 0.6 |

---

CCCC([O-])(OC)OC

| product | reaction energy (kcal/mol) | barrier (kcal/mol) |
|---|---|---|
| CCCC(=O)[O-].COC | -19.8 ± 0.4 | 60.5 ± 0.4 |
| CCCC(=O)OC.[CH2-]O | +45.0 ± 0.4 | 78.8 ± 0.4 |
| CCCC(C)([O-])OOC | +56.3 ± 0.4 | 83.1 ± 0.4 |

---

CC(=O)[C@@]1(C=S)O[C@@H]1C=N

| product | reaction energy (kcal/mol) | barrier (kcal/mol) |
|---|---|---|
| CC(=O)C(=C\[S-])/[O+]=C/C=N | +16.4 ± 2.1 | 34.7 ± 2.1 |
| CC(=O)C(=C=S)O/C=C\N | +1.1 ± 0.7 | 49.7 ± 0.8 |
| CC(=O)C(=C=S)C(O)C=N | -20.0 ± 0.7 | 70.3 ± 2.1 |
| C=C(O)[C@@]1(C=S)O[C@@H]1C=N | +10.9 ± 0.7 | 73.4 ± 0.7 |